Calculated reaction energies (gas phase, no zero-point energy; relative to separate molecules; from a machine-learned potential, ±4 kJ/mol)

reactant: BC(C#[C:3]O)=[CH2:2].O[C@H]1O[PH:1][C@@H]1F
product: BC(=C=[C:3](O)[P:1]1O[C@H](O)[C@H]1F)[CH3:2]
bonds: broken P1–H4; formed P1–C3, H4–C2
reaction energy: -165 kJ/mol

reactant: BC(=C)[C:2]#[C:3]O.O[C@@H]1O[PH:1][C@H]1F
product: BC(=C)/[C:2]([P:1]1O[C@@H](O)[C@@H]1F)=[CH:3]\O
bonds: broken P1–H4; formed P1–C2, H4–C3
reaction energy: -216 kJ/mol

reactant: C=C(C#CO)[BH2:2].O[C@@H]1O[PH:1][C@H]1F
product: C=C(C#CO)[BH2-:2][PH:1]1=[O+]C(O)C1F
bonds: formed P1–B2
reaction energy: -96 kJ/mol